[3,3] sigmatropic shift, calculated (gas phase, no zero-point energy; closed-shell steps only; ±3 kJ/mol)

barrier, reaction energy in kJ/mol
- CCC(=O)SC(C)/C=C\F → C/C=C/C(F)OC(=S)CC: 164, 50
- C=N[C@@]1(C)CO[C@H](N)C(=C)S1 → C/C1=N\CCC(=S)C(N)OC1: 186, 29
- CC(C=O)(CC#N)C1=C(N)C1 → C=C=NC1(N)C/C1=C(/C)C=O: 187, 75
- C=C1CC1C/N=N/Cl → C=NN(Cl)CC1=CC1: 217, 107
- CC1=NCOC(=N)C1(C)F → C=N[C@@]1(C)NC(=O)[C@@]1(C)F: 220, 20
- C=NNC1N=C1SC → CSC1(CN=N)C=N1: 240, 36